Lowest calculated barriers found (electronic energies, gas phase; reactants and products apart; closed-shell steps only; from a machine-learned potential)

**CCO[C@@]1(C)C[C@@H](C=O)C1**

| product | barrier (eV) | reaction energy (eV) | kind |
|---|---|---|---|
| C=O.CCOC1(C)C=CC1 | 3.61 ± 0.02 | 1.62 ± 0.02 | loss of formaldehyde |

**C=C=C(C)C(F)(CC)N=S**

| product | barrier (eV) | reaction energy (eV) | kind |
|---|---|---|---|
| C=C=C=C.CC/C(F)=N\S | 1.70 ± 0.09 | 0.66 ± 0.09 |  |
| C#C[C@]1(C)N(S)[C@@]1(F)CC | 2.25 ± 0.09 | 0.16 ± 0.09 |  |

**CC(=O)CN=C=O.CCO**

| product | barrier (eV) | reaction energy (eV) | kind |
|---|---|---|---|
| CCO/C(O)=N\CC(C)=O | 1.79 ± 0.03 | -0.22 ± 0.03 | addition |
| CCOC(C)=O.CN=C=O | 3.02 ± 0.03 | -0.53 ± 0.03 |  |
| CC(=O)CNC(=O)CCO | 3.18 ± 0.03 | -0.85 ± 0.03 | addition |
| CC(O)(CCO)CN=C=O | 3.55 ± 0.03 | -0.55 ± 0.03 | addition |
| CC(=O)CNC(=O)C(C)O | 3.85 ± 0.03 | -0.98 ± 0.03 | addition |

**[N-]=[N+]=N/C=C\[SiH3]**

| product | barrier (eV) | reaction energy (eV) | kind |
|---|---|---|---|
| N#N.[SiH3]C1C=N1 | 1.36 ± 0.02 | -0.94 ± 0.02 | loss of nitrogen |
| N=NN=C=C[SiH3] | 2.70 ± 0.02 | 0.90 ± 0.02 | [1,4] hydrogen shift |